Addition: 6 computed examples (gas phase, no zero-point energy; relative to separate molecules; closed-shell steps only; ±3 kJ/mol)

reaction energy in kJ/mol
- C=COC.C[Si](C)(Cl)CC=O → COC(C)O/C=C\[Si](C)(C)Cl: -53
- NOC(=O)C=S.O=C=C1CCO1 → NOC(=O)C(=S)C1(C=O)CCO1: -176
- C=C(C)C[Si](C)(C)Cl.P → CC(C)(P)C[Si](C)(C)Cl: -84
- C=CC=C.C[Si](C)(C)Cl → C=CC(C)C[Si](C)(C)Cl: -77
- C[Si](C)(Cl)CS.c1ccoc1 → C[Si](C)(Cl)[C@H](S)[C@@H]1C=CCO1: -17
- C[C@H]1O[C@@H]1OP.O=C1C=CC1 → C[C@H]1O[C@@H]1OPC1CC(=O)C1: -129